Calculated relative energies of isomers, kJ/mol (gas phase, no zero-point energy; best shapes found; from a machine-learned potential, ±3 kJ/mol)

C#CC1CN1c1ccccc1  0
C1=CC2=N[C@@H]3CC3=C[C@@H]2C=C1  26
C=C1[C@@H]2[C@H]1N2c1ccccc1  78
C1=C[C@@H]2C3=C[C@H]1C=C2N1C[C@@H]31  259